Calculated start, saddle point and product (gas phase, no zero-point energy; ±0.7 kcal/mol)

C=CC(C=N)C1=CC1 → C=C/C=C(\C=C)C=N

17
reactant, positions in Å
C 2.179 0.635 -0.808
C 1.650 0.395 0.388
C 0.318 -0.247 0.639
C -0.537 0.545 1.604
N -0.111 1.603 2.162
C -0.486 -0.566 -0.562
C -0.676 -0.683 -1.837
C -1.852 -1.057 -0.975
H 3.152 1.096 -0.893
H 1.661 0.395 -1.724
H 2.191 0.674 1.282
H 0.491 -1.209 1.147
H -1.531 0.129 1.782
H -0.820 1.982 2.785
H -0.314 -0.603 -2.844
H -2.104 -2.105 -0.843
H -2.701 -0.382 -0.912

17
transition state, 49.8 kcal/mol above the reactant
C 2.175 0.719 -0.900
C 1.531 0.778 0.278
C 0.213 0.234 0.502
C -0.470 0.409 1.774
N 0.008 1.171 2.687
C -0.463 -0.550 -0.511
C -0.558 -0.984 -1.793
C -1.835 -0.911 -1.022
H 3.158 1.151 -1.010
H 1.739 0.235 -1.762
H 1.983 1.256 1.136
H 0.072 -1.249 0.315
H -1.417 -0.126 1.870
H -0.620 1.196 3.485
H -0.178 -0.810 -2.781
H -2.299 -1.820 -0.658
H -2.530 -0.099 -1.222

17
product, -42.0 kcal/mol relative to the reactant
C 1.895 0.997 -0.824
C 1.227 1.044 0.332
C 0.219 0.063 0.756
C 0.263 -0.374 2.155
N 1.123 0.095 2.975
C -0.762 -0.445 -0.028
C -1.066 -0.071 -1.394
C -2.003 -0.692 -2.122
H 2.638 1.744 -1.064
H 1.737 0.201 -1.538
H 1.466 1.809 1.058
H -1.420 -1.187 0.417
H -0.490 -1.113 2.440
H 0.993 -0.317 3.896
H -0.518 0.760 -1.816
H -2.559 -1.531 -1.722
H -2.229 -0.380 -3.131

Changing bonds at start, saddle and product (Å; atoms numbered as listed): C3-H12 1.10, 1.50, 2.09; C6-C8 1.51, 1.51, 2.45; C6-H12 2.07, 1.21, 1.09


C/C(=N/[OH2+])c1ccc(F)cc1 → C/C(N=[OH+])=C1\C=CC(F)=CC1 ([1,5] hydrogen shift)

20
reactant, positions in Å
C -0.890 -0.004 -1.242
C -0.529 -0.638 -2.552
N -2.060 0.512 -1.266
O -2.383 1.150 0.128
C 0.044 -0.024 -0.103
C 0.602 -1.243 0.303
C 1.493 -1.281 1.360
C 1.840 -0.091 1.984
F 2.701 -0.125 2.987
C 1.324 1.134 1.590
C 0.415 1.165 0.541
H -1.354 -0.586 -3.256
H 0.340 -0.121 -2.955
H -0.258 -1.679 -2.379
H -3.321 0.937 0.266
H -1.818 0.745 0.824
H 0.331 -2.162 -0.196
H 1.927 -2.209 1.701
H 1.643 2.037 2.089
H 0.037 2.118 0.195

20
transition state, 16.1 kcal/mol above the reactant
C -0.823 -0.607 -1.169
C -0.408 -1.608 -2.193
N -1.956 -0.027 -1.368
O -2.321 0.861 -0.310
C 0.074 -0.214 -0.066
C 1.392 0.146 -0.337
C 2.166 0.745 0.646
C 1.624 1.017 1.906
F 2.395 1.594 2.808
C 0.334 0.675 2.225
C -0.476 0.077 1.222
H -1.174 -1.686 -2.958
H 0.533 -1.321 -2.658
H -0.266 -2.579 -1.721
H -2.789 1.586 -0.747
H -1.264 0.893 0.607
H 1.814 -0.022 -1.316
H 3.191 1.026 0.451
H -0.047 0.845 3.220
H -1.334 -0.499 1.560

20
product, 7.3 kcal/mol relative to the reactant
C -0.818 -0.414 -1.253
C -0.167 -1.006 -2.470
N -2.111 -0.320 -1.347
O -2.733 0.216 -0.255
C -0.001 -0.003 -0.118
C 1.379 -0.166 -0.203
C 2.209 0.211 0.845
C 1.698 0.768 2.030
F 2.554 1.097 2.978
C 0.365 0.961 2.186
C -0.559 0.582 1.117
H -0.939 -1.256 -3.189
H 0.519 -0.296 -2.932
H 0.383 -1.912 -2.223
H -3.662 0.212 -0.514
H -1.199 1.441 0.855
H 1.828 -0.589 -1.087
H 3.281 0.079 0.765
H -0.027 1.392 3.096
H -1.333 -0.093 1.519

Bond lengths, start to saddle to product (Å; atoms in order): O4-H16 0.98, 1.40, 2.26; C11-H16 2.29, 1.29, 1.10